Calculated start, saddle point and product (electronic energies, gas phase; from a machine-learned potential, ±2 kJ/mol)

C=CC(CCl)[Se]C → C/C=C/CCl.C=[Se]

Reactant (Å):
C 1.479 0.740 -1.198
C 0.540 1.005 -0.291
C 0.045 0.016 0.702
Se -1.801 -0.520 0.242
C -1.338 -1.464 -1.388
C -0.030 0.564 2.111
Cl 1.597 0.987 2.718
H 1.963 -0.228 -1.238
H 1.799 1.487 -1.911
H 0.070 1.982 -0.261
H 0.648 -0.892 0.686
H -0.756 -0.809 -2.029
H -0.782 -2.367 -1.151
H -2.274 -1.723 -1.873
H -0.627 1.473 2.149
H -0.442 -0.171 2.797

Transition state (Å), 168 kJ/mol above it:
C 0.920 0.157 -1.448
C 0.586 0.826 -0.242
C 0.443 0.121 0.931
Se -1.710 -0.941 0.348
C -1.344 -1.347 -1.380
C 0.032 0.788 2.201
Cl 1.483 1.293 3.132
H 1.631 -0.659 -1.365
H 1.055 0.761 -2.337
H 0.156 1.821 -0.293
H 0.963 -0.823 1.038
H -0.143 -0.510 -1.625
H -0.943 -2.326 -1.610
H -1.961 -0.887 -2.143
H -0.552 1.683 2.008
H -0.525 0.121 2.851

Product (Å), at 103 kJ/mol:
C 1.034 0.249 -1.513
C 0.584 0.855 -0.227
C 0.836 0.341 0.977
Se -2.103 -1.229 0.279
C -2.186 -1.897 -1.338
C 0.326 0.947 2.233
Cl 1.680 1.487 3.287
H 1.637 -0.641 -1.339
H 1.624 0.960 -2.094
H -0.003 1.766 -0.290
H 1.424 -0.564 1.074
H 0.176 -0.033 -2.127
H -1.754 -2.861 -1.573
H -2.663 -1.354 -2.145
H -0.287 1.821 2.035
H -0.238 0.233 2.828

Bond lengths, start to saddle to product (Å; atoms in order): C3–Se4 1.98, 2.47, 3.40; C5–H12 1.09, 1.48, 3.11; C1–H12 2.84, 1.27, 1.09